Calculated relative energies of isomers, kcal/mol (gas phase, no zero-point energy; best shapes found)

C/C=C1\SCC(C=O)C1=S  0.0
CC1OC=CCSC1=C=S  28.0 ± 0.7
C/C=C1\SC[C@H](C#[O+])[C@H]1[S-]  43.4 ± 2.2
C[C@H]1O[C@@H]2SC3=C1SC[C@@H]32  54.8 ± 0.7